Calculated barriers (electronic energies, gas phase; relative to separate molecules; closed-shell steps only)

From CC[C@H](C)CC[C@@H](C)[SiH3]
* C=C(C)CC.CC(C)[SiH3], barrier 91 ± 2 kcal/mol


From CS/C(=C/CS)CCO
* C=C(CCS)SC.C=O, barrier 44 ± 1 kcal/mol  (loss of formaldehyde)
* CS[C@H](CCO)[C@H]1CS1, barrier 61 ± 1 kcal/mol
* CSC1(CCS)CCO1, barrier 66 ± 1 kcal/mol
* C=C/C(=C\CS)SC.O, barrier 70 ± 1 kcal/mol  (loss of water)
* CS[C@H]1CCO[C@H]1CS, barrier 80 ± 1 kcal/mol


From C[C@H]1NCN[C@@H]1N
* CC(C=N)NCN, barrier 53 ± 1 kcal/mol
* CC1C=NCN1.N, barrier 57 ± 1 kcal/mol  (loss of ammonia)
* C=N[C@H](N)[C@@H](C)N, barrier 63 ± 1 kcal/mol


From C1#[N+][CH-]CN1.CC1NC1(F)F
* CC1[NH+](C2CN[C-]=N2)C1(F)F, barrier 22 ± 1 kcal/mol  (addition)
* C[C@H]1C(F)(F)N[C@@]12N=CCN2, barrier 30 ± 1 kcal/mol
* C[C@H]1N([C@H]2CN[C]N2)C1(F)F, barrier 32 ± 1 kcal/mol  (addition)


From CCN1CC[C@H](C)[C@H]1CO
* C=C1C(C)CCN1CC.O, barrier 75 ± 1 kcal/mol  (loss of water)


From C/C([S-])=C1/C2=N[NH+]21
* CC1=C(C2=NN2)S1, barrier 6 ± 1 kcal/mol


From CC(C)(O)N(O)[Si](C)(C)C
* C=C(C)O.C[Si](C)(C)NO, barrier 70 ± 1 kcal/mol
* C.CC(=O)N(O)[Si](C)(C)C, barrier 76 ± 1 kcal/mol  (loss of methane)


From C[C@]1(OCCl)S[C@@H]2O[C@@H]21
* CC1(OCCl)SCC1=O, barrier 35 ± 1 kcal/mol
* C/C(=C\OC=S)OCCl, barrier 38 ± 1 kcal/mol
* C[C@]1(OCCl)S[C@@H]1C=O, barrier 44 ± 1 kcal/mol


From COC#CC(C)(C)CS
* C=S.COC=C=C(C)C, barrier 38 ± 1 kcal/mol
* CO[C]C1SCC1(C)C, barrier 42 ± 1 kcal/mol
* COC(=C=C(C)C)CS, barrier 72 ± 2 kcal/mol  ([1,3] shift of a group)
* C=S.COC#CC(C)C, barrier 78 ± 1 kcal/mol


From C=C=C=O.N=C=NCF
* O=C=CCN=C=NCF, barrier 36 ± 1 kcal/mol  (addition)
* FC/N=C1/NCC#CO1, barrier 42 ± 1 kcal/mol  ([4+2] cycloaddition)
* OC#CCN=C=NCF, barrier 45 ± 1 kcal/mol  (addition)


From CC(O)(F)/C(C#N)=C(\N)Cl
* C/C(O)=C(/C#N)C(=N)Cl.F, barrier 25 ± 1 kcal/mol  (loss of hydrogen fluoride)


From CCOC1=CPC(C)CO1
* C=CC.CCOC(=O)C=P, barrier 36 ± 1 kcal/mol  (retro-[4+2] cycloaddition)
* C=C.CC1COC(=O)CP1, barrier 45 ± 1 kcal/mol  (loss of ethylene)
* C=C(C)PCC(=O)OCC, barrier 66 ± 1 kcal/mol
* C=C.CC1COC(O)=CP1, barrier 69 ± 1 kcal/mol  (loss of ethylene)
* C/C=P/C=C(\OC)OCC, barrier 98 ± 1 kcal/mol